Computed reactions and their energies (gas phase, no zero-point energy; reactants and products apart; closed-shell steps only; ±0.7 kcal/mol)

reaction, reaction energy (kcal/mol)
NC(CF)/N=C/[SiH3]>>NC(CF)NC=[SiH2],+18
NC(CF)/N=C/[SiH3]>>N=CCF.N=C[SiH3],+22
NC(CF)/N=C/[SiH3]>>C=C(N)/N=C/[SiH3].F,+8
NC(CF)/N=C/[SiH3]>>NC(F)C/N=C/[SiH3],-6
CC1SONC(CC#N)=C1Cl>>CC(=S)/C(Cl)=C(/CC#N)NO,-6
CC1SONC(CC#N)=C1Cl>>C/C(SO)=C(\Cl)C(=N)CC#N,-30
CC1=NCC(C)(N)C1>>CC1=CC(C)=NC1.N,+10
CC1=NCC(C)(N)C1>>C=C(C)N1CC1(C)N,+32
CC1=NCC(C)(N)C1>>C=NC(C)CC(C)=N,+18
CC1=NCC(C)(N)C1>>C[C@]12CN[C@](C)(C1)N2,+23
CC1=NCC(C)(N)C1>>C=NC(C)CC(=C)N,+22
CC1=NCC(C)(N)C1>>C/N=C(/C)CC(C)=N,+16
CSC(O)CC(=O)CCF>>C=C(O)CCF.CSC=O,+19
CSC(O)CC(=O)CCF>>CS.O=CCC(=O)CCF,+18
CSC(O)CC(=O)CCF>>CSC(O)C/C(O)=C/CF,+9
CSC(O)CC(=O)CCF>>CSC(O)/C=C(\O)CCF,+9
CSC(O)CC(=O)CCF>>CCF.CSC1CC(=O)O1,+13
CCO/C(C#N)=C1\N=CCO1>>C=C.N#CC(=O)C1N=CCO1,+17
CCO/C(C#N)=C1\N=CCO1>>CCOC(=C=NCC=O)C#N,+22
CCO/C(C#N)=C1\N=CCO1>>CCOC(C#N)c1ncco1,-14
CCO/C(C#N)=C1\N=CCO1>>CCOC(=C=N/C=C\O)C#N,+23
CCO/C(C#N)=C1\N=CCO1>>CCO/C(C#N)=C1\N[C]CO1,+30
CCO/C(C#N)=C1\N=CCO1>>CCO[C@]1(C#N)[C@H]2OC=CN21,+23
C1=NCP1.N#C[N+]1=C=CN=C1[O-]>>N#CN1[C]C=N[C@]1(O)[C@@H]1N=CP1,-20